Lowest calculated barriers found (gas phase, electronic energies; reactants and products apart; closed-shell steps only; from a machine-learned potential, ±0.6 kcal/mol)

Start: C=COC(C)OCCN

| product | reaction energy (kcal/mol) | barrier (kcal/mol) |
|---|---|---|
| C=COCCN.CC=O | 9.8 | 45.0 |
| CC(CC=O)OCCN | -12.2 | 65.6 |
| C=COC=C.NCCO | 21.6 | 71.5 |
| CC=O.NCCCC=O | -6.6 | 77.5 |
| C[C@H]1O[C@H](C)[C@@H](CN)O1 | -22.9 | 91.3 |
| C[C@H]1C[C@@H](OCCN)O1 | 0.2 | 99.2 |

Start: BNN=C(N)N.CSCC=S

| product | reaction energy (kcal/mol) | barrier (kcal/mol) |
|---|---|---|
| BNN(SCCSC)C(=N)N | -5.8 | 32.8 |

Start: CC1=CC1C=S.NC#CCON

| product | reaction energy (kcal/mol) | barrier (kcal/mol) |
|---|---|---|
| C[C@H]1[C@@H](C=S)[C@@H]1C(=C=N)CON | -59.5 | 19.4 |

Start: NOC1COC=C1Cl

| product | reaction energy (kcal/mol) | barrier (kcal/mol) |
|---|---|---|
| ClC1=CCOC1.N=O | 28.1 | 49.8 |
| C/C(ON)=C(/Cl)C=O | -6.0 | 66.5 |
| N.O=C1COC=C1Cl | -40.2 | 68.4 |
| C=C(ON)C(Cl)C=O | -0.1 | 69.8 |
| NOC1CC(Cl)=CO1 | -7.6 | 93.3 |